Ring closure (ring of 5): 5 computed examples (gas phase, electronic energies; closed-shell steps only)

reaction energy, barrier in kcal/mol
- C=C(CC)OC(=C)C(=N)F → CCC1=[O+][C-](C(=N)F)CC1: 22 ± 1, 58 ± 1
- C=CC(=S)C(N)(C#CCl)CCl → [S-]C1=CC[NH2+]C1(C#CCl)CCl: 11 ± 1, 29 ± 1
- C=NC(=S)N=S → [S-]C1=NC[S+]=N1: -3 ± 2, 9 ± 2
- CCC#CN=C=C(C)Br → CCC1=C=N[C]C1(C)Br: 37 ± 1, 70 ± 2
- CC(=O)NCC(=N)OCB(O)O → CC(=O)NCC1=[NH+][B-](O)(O)CO1: -4 ± 1, 28 ± 1